[3,3] sigmatropic shift, calculated (gas phase, electronic energies; closed-shell steps only; machine-learned potential)

barrier, reaction energy in kcal/mol
C=C(C)c1cc(=O)[nH]c(=O)[nH]1>>CC1=C=CC(=O)NC(=N)OC1  103 ± 1  +63 ± 1
C=CC(N)C(=O)N=N>>N/C=C/CNN=C=O  26 ± 1  -12 ± 1
C=C(C)CNC(=O)CCN>>C=C(C)COC(=N)CCN  59 ± 1  +18 ± 1
COc1ccc(CNC(C)=O)cc1>>C=C1C=CC(OC)=CC1OC(C)=N  70 ± 1  +43 ± 1
CC#CCNC(=O)CO>>C=C=C(C)OC(=N)CO  52 ± 1  +21 ± 1
O=C(C(=S)ON=S)C1CO1>>O=NSOC(=C=S)C1CO1  50 ± 2  +22 ± 1
C#CC1NC(=O)NC1=O>>N=C1NC(=O)C=C=CO1  78 ± 1  +39 ± 1
CC(=O)NCc1ccccc1>>C=C1C=CC=CC1OC(C)=N  70 ± 1  +47 ± 1
CC(C=C=S)SC=O>>C/C=C/C(=S)OC=S  29 ± 1  0 ± 1
C=C=CC1CC=C(F)S1>>C=C1C=CCC1C(F)=S  31 ± 1  -26 ± 1
Cc1ooc(=O)c1C=O>>CC(=O)C1(C=O)OC1=O  35 ± 2  -17 ± 1
CC(=O)NCc1ccc(C(F)(F)F)cc1>>C=C1C=CC(C(F)(F)F)=CC1OC(C)=N  70 ± 1  +46 ± 1